Calculated barriers (gas phase, electronic energies; closed-shell steps only)

# CO[SiH2]c1ccc(N)cc1
* CO[SiH2]C1=CCC(=N)C=C1, barrier 80.7 ± 0.7 kcal/mol  ([1,3] hydrogen shift)
* C.Nc1ccc([SiH]=O)cc1, barrier 89.1 ± 0.7 kcal/mol  (loss of methane)
# C#CCCO[SiH2]C(F)F
* C#CCCO[SiH](F)CF, barrier 46.1 ± 0.6 kcal/mol
* C=C1CCO[SiH]1C(F)F, barrier 49.6 ± 0.6 kcal/mol
* FC(F)[SiH]1C=CCCO1, barrier 54.8 ± 0.6 kcal/mol
* FC(F)/C=C1/CCO[SiH2]1, barrier 55.3 ± 0.6 kcal/mol
* C#CC=C.O[SiH2]C(F)F, barrier 66.6 ± 0.6 kcal/mol
* C#CCCO/[SiH]=C\F.F, barrier 79.7 ± 0.6 kcal/mol  (loss of hydrogen fluoride)
# C#CCO[SiH3]
* C=C=C.O=[SiH2], barrier 45.0 ± 0.3 kcal/mol
* C1=C[SiH2]OC1, barrier 60.0 ± 0.4 kcal/mol
* C#CC=O.[SiH4], barrier 79.1 ± 0.3 kcal/mol
# OCCO[SiH2]c1cccs1
* [H][H].c1csc([SiH]2OCCO2)c1, barrier 35.2 ± 0.7 kcal/mol  (loss of hydrogen)
* C=CO.O[SiH2]c1cccs1, barrier 74.1 ± 0.7 kcal/mol
* C=CO[SiH2]c1cccs1.O, barrier 78.6 ± 0.7 kcal/mol  (loss of water)
* C=O.CO[SiH2]c1cccs1, barrier 89.0 ± 0.7 kcal/mol  (loss of formaldehyde)
* O[C@H]1CO[SiH2][C@H]2C=C[C@H]1S2, barrier 95.4 ± 0.7 kcal/mol
* O[C@H]1CO[SiH2][C@]12CC=CS2, barrier 110.0 ± 0.8 kcal/mol
# OCCCO[SiH3]
* CCCO[SiH2]O, barrier 69.8 ± 0.4 kcal/mol
* C=CCO.O[SiH3], barrier 70.4 ± 0.4 kcal/mol
* C=CCO[SiH3].O, barrier 71.7 ± 0.4 kcal/mol  (loss of water)
* OC1CCO[SiH2]1.[H][H], barrier 75.8 ± 0.4 kcal/mol  (loss of hydrogen)
* O=CCCO.[SiH4], barrier 76.5 ± 0.4 kcal/mol
* C1COC1.O[SiH3], barrier 80.1 ± 0.4 kcal/mol
* OCCC(O)[SiH3], barrier 88.2 ± 0.4 kcal/mol
* C=O.CCO[SiH3], barrier 95.0 ± 0.5 kcal/mol  (loss of formaldehyde)
# CC(=O)O[SiH2]OCC(C)C
* C=C(C)C.CC(=O)O[SiH2]O, barrier 71.3 ± 0.7 kcal/mol
* C=C=O.CC(C)CO[SiH2]O, barrier 72.8 ± 0.7 kcal/mol  (loss of ketene)
* C=C(O)O[SiH2]OCC(C)C, barrier 74.5 ± 0.7 kcal/mol  ([1,3] hydrogen shift)
* CC(=O)O[Si@H]1C[C@H](C)CO1.[H][H], barrier 75.8 ± 0.7 kcal/mol  (loss of hydrogen)
* CC(=O)O[SiH2]O.CC1CC1, barrier 82.0 ± 0.7 kcal/mol
* CCC(C)O[SiH2]OC(C)=O, barrier 82.6 ± 0.7 kcal/mol
* C[C]O[SiH](O)OCC(C)C, barrier 110.8 ± 0.8 kcal/mol
* CO[SiH2]OCC(C)C.[C-]#[O+], barrier 112.1 ± 0.8 kcal/mol  (loss of carbon monoxide)
# CC(C)[SiH2]OCc1ccc(F)cc1
* CC(C)[Si@H]1OCC2=CCC(F)=C[C@@H]21, barrier 65.6 ± 1.0 kcal/mol
* CC(C)[Si@H]1OCC2=C[C@H]1C(F)=CC2, barrier 72.1 ± 0.9 kcal/mol
* CC(C)[SiH2]OCC1=CCC(F)=C=C1, barrier 109.8 ± 0.9 kcal/mol
# CC(=O)OCO[SiH3]
* C=O.CC(=O)O[SiH3], barrier 25.8 ± 0.5 kcal/mol  (loss of formaldehyde)
* CC(=O)OC=O.[SiH4], barrier 75.6 ± 0.5 kcal/mol
* C=C(O)OCO[SiH3], barrier 77.8 ± 0.5 kcal/mol  ([1,3] hydrogen shift)
* C=C=O.OCO[SiH3], barrier 80.3 ± 0.5 kcal/mol  (loss of ketene)